Easiest reactions found, calculated (gas phase, electronic energies; reactants and products apart; ±0.8 kcal/mol)

Start: C#C/C=C\S.O=C1C2NN12
1. S[C@H]1C=C=C[C@]2(O1)[C@@H]1NN12; energy change 2 kcal/mol, Ea = 30 kcal/mol  ([4+2] cycloaddition)

* * *

Start: C#COC1CC1.C/N=C(/O)F
1. C=C(O/C(F)=N/C)OC1CC1; energy change -39 kcal/mol, Ea = 29 kcal/mol  (addition)
2. C=NC(O)(F)/C=C/OC1CC1; energy change -41 kcal/mol, Ea = 39 kcal/mol  (addition)
3. C=NC(O)(F)C(=C)OC1CC1; energy change -38 kcal/mol, Ea = 43 kcal/mol  (addition)
4. C#COCCCO/C(F)=N/C; energy change -24 kcal/mol, Ea = 55 kcal/mol

* * *

Start: CC[C@H]1OC(=O)OC=C[C@@H]1O
1. CCC(OC=O)/C(O)=C\C=O; energy change -2 kcal/mol, Ea = 50 kcal/mol
2. CCCOC(=O)O/C=C\C=O; energy change -3 kcal/mol, Ea = 103 kcal/mol

* * *

Start: C=CC(CO)(/N=C(\Cl)Br)NC
1. C=CC1(NC)COC(Br)=N1.Cl; energy change -6 kcal/mol, Ea = 40 kcal/mol  (loss of hydrogen chloride)
2. C/C=C(/N=C(\Cl)Br)NC.C=O; energy change 16 kcal/mol, Ea = 48 kcal/mol  (loss of formaldehyde)
3. C/C=C(\N=C(/Cl)Br)NC.C=O; energy change 13 kcal/mol, Ea = 52 kcal/mol  (loss of formaldehyde)
4. C/C=C(CO)/N=C(\Cl)Br.C=N; energy change 18 kcal/mol, Ea = 59 kcal/mol
5. C=C[C@]1(NC)CO[C@@](Cl)(Br)N1; energy change -11 kcal/mol, Ea = 64 kcal/mol
6. CN[C@]1(/N=C(\Cl)Br)CO[C@@H]1C; energy change 5 kcal/mol, Ea = 72 kcal/mol
7. CNC1(/N=C(\Cl)Br)CCOC1; energy change -8 kcal/mol, Ea = 75 kcal/mol